Computed activation energies (gas phase, no zero-point energy; relative to the pair in contact; ±0.8 kcal/mol)

C=C(C)OC(C)=O.C=[N+]([O-])[O-]
1. C=C(C)[O-].CC(=O)C[N+](=O)[O-]; activation energy 13 kcal/mol  (substitution at carbon)
2. C=C(C)OC(=C)[O-].C[N+](=O)[O-]; activation energy 21 kcal/mol  (hydrogen transfer between molecules)
3. C=C(C)C[N+](=O)[O-].CC(=O)[O-]; activation energy 26 kcal/mol  (substitution at carbon)